Isomers, calculated energies in kcal/mol (gas phase, no zero-point energy; best shapes found; from a machine-learned potential)

CC(=O)N(C)CC(C)C < C[C@@H]1CN(C)[C@@](C)(O)C1 < C=C(O)N(C)CC(C)C < CC(C)CN1CC1(C)O < C=C([O-])[NH+](C)CC(C)C
0.0, 9.2 ± 0.6, 24.5 ± 0.6, 32.9 ± 0.6, 37.8 ± 0.6

---

CNC(C)(C)C(C)C(O)=S < CNC(C)(C)C(C)C(=O)S < C=NC(C)(C)[C@@H](C)[C@H](O)S
0.0, 0.2 ± 0.7, 18.4 ± 0.7

---

O=C(O)CC1=CCCS1(=O)=O < O=S1(=O)CC[C@@H]2O[C@H](O)C=C21 < C/C=C\C(CC(=O)O)=S(=O)=O < O=C(O)CC1=S(=O)(O)CC=C1 < O=C1CC2=S(=O)(O)CCC2O1 < O=S12=C3CC(O)(OC3CC1)O2
0.0, 28.9 ± 0.8, 32.4 ± 0.8, 40.2 ± 0.8, 41.9 ± 0.8, 61.5 ± 0.8

---

C=C(OC)C1CCCC1 < C=C(CCC)C(=C)OC < CCC[C@]12C[C@@]1(OC)C2
0.0, 12.8 ± 0.4, 46.3 ± 0.4